Loss of water, calculated (electronic energies, gas phase; closed-shell steps only; ±0.6 kcal/mol)

barrier in kcal/mol
- C=C1CC(C)(O)C(=C=O)N1 → C=c1cc(C)c(=C=O)[nH]1.O: 63
- C[C@@]1(O)C[C@H](S)[C@@H](Cl)S1 → CC1=C[C@H](S)[C@@H](Cl)S1.O: 68
- C[C@@]1(O)C[C@H](S)[C@@H](Cl)S1 → C=C1C[C@H](S)[C@@H](Cl)S1.O: 70
- CCO/C(Cl)=N\CCO → C=C/N=C(/Cl)OCC.O: 70
- CCOC(O)(CC)CBr → CCO/C(=C\Br)CC.O: 70
- OC[C@@H]1CO[C@@H](S)C1 → C=C1COC(S)C1.O: 77